Lowest calculated barriers found (gas phase, no zero-point energy; reactants and products apart; machine-learned potential)

# C=C1NCN1OC#N

| product | reaction energy (kJ/mol) | barrier (kJ/mol) |
|---|---|---|
| O=C=NCC1=NCN1 | -276 ± 2 | 25 ± 2 |
| C=C1NN1CN=C=O | -133 ± 2 | 167 ± 2 |


# C=C1C(=N)C1C.Oc1cs[nH]c1=S

| product | reaction energy (kJ/mol) | barrier (kJ/mol) |
|---|---|---|
| C=C1[C@H](C)[C@@]1(N)[C@@H]1SNC(=S)C1=O | -87 ± 4 | 65 ± 4 |
| C[C@H]1C(=N)[C@@]1(C)[C@@H]1SNC(=S)C1=O | -104 ± 4 | 143 ± 4 |
| C[C@H]1C(=N)[C@@H]1COc1cs[nH]c1=S | -74 ± 4 | 223 ± 4 |


# C=C(CC)/N=C/C1CCC1

| product | reaction energy (kJ/mol) | barrier (kJ/mol) |
|---|---|---|
| CCC1=NC(C2CCC2)C1 | 13 ± 3 | 161 ± 3 |
| C=C.C=C=NCC1CCC1 | 159 ± 3 | 280 ± 3 |
| C/C=C(C)/N=C/C1CCC1 | -3 ± 3 | 362 ± 3 |


# C/N=C1\N=NCC=C1[SiH3]

| product | reaction energy (kJ/mol) | barrier (kJ/mol) |
|---|---|---|
| C=CC([SiH3])=C=NC.N#N | -134 ± 3 | 76 ± 3 |
| CNc1nnccc1[SiH3] | -121 ± 3 | 265 ± 3 |
| C/N=C1\[NH+]=NCC=C1[SiH2-] | 148 ± 9 | 294 ± 3 |
| C=NC1=C([SiH3])CCN=N1 | 16 ± 3 | 355 ± 3 |


# NC(Br)O[SiH3].[C-]#[N+]C(=O)Cl

| product | reaction energy (kJ/mol) | barrier (kJ/mol) |
|---|---|---|
| [CH]/N=C(/Cl)O[SiH2]OC(N)Br | -47 ± 3 | 139 ± 3 |
| O/C(Cl)=N\[C]NC(Br)O[SiH3] | 3 ± 3 | 163 ± 3 |
| O=CCl.[C-]#[N+][SiH2]OC(N)Br | -151 ± 3 | 214 ± 3 |


# COC(=O)CC([O-])(Cc1ccncc1)OC

| product | reaction energy (kJ/mol) | barrier (kJ/mol) |
|---|---|---|
| CO/C([O-])=C\C(O)(Cc1ccncc1)OC | 31 ± 5 | 168 ± 5 |
| COC(CC(=O)[O-])(Cc1ccncc1)OC | -35 ± 5 | 260 ± 5 |